Isomers, calculated energies in kcal/mol (electronic energies, gas phase; best shapes found; machine-learned potential, ±0.6 kcal/mol)

| isomer | energy |
|---|---|
| CC(CCF)CNC=O | 0.0 |
| C[C@H]1CN[C@H](O)[C@@H]1CF | 9.2 |
| C[C@@H](CN)[C@H](C=O)CF | 17.9 |
| C=N[C@H](O)[C@@H](CC)CF | 24.1 |

---

| isomer | energy |
|---|---|
| C/C=C(\S)CC(=N)Cl | 0.0 |
| C=C(S)C(C)C(=N)Cl | 1.9 |
| C[C@H]1C(=S)C[C@]1(N)Cl | 5.0 |
| CC1=C(S)CC1(N)Cl | 8.3 |
| C[C@H]1C(S)=C[C@]1(N)Cl | 11.8 |